Calculated reaction path (electronic energies, gas phase; machine-learned potential, ±2 kJ/mol)

O=C(Cl)CF.O=N[O-] → O=NOC(=O)CF.[Cl-] (substitution at carbon)

Reactant (Å):
C -0.11 0.55 0.81
C 0.75 0.78 -0.41
O 1.86 0.43 -0.58
Cl 0.01 2.01 -1.53
F 0.19 1.59 1.71
H 0.16 -0.40 1.25
H -1.16 0.60 0.56
O -0.71 -0.97 -1.27
N -0.75 -2.18 -0.89
O -0.24 -2.42 0.23

Transition state (Å), 8 kJ/mol above it:
C -0.25 0.52 0.87
C 0.55 0.44 -0.41
O 1.72 0.22 -0.51
Cl -0.13 1.98 -1.49
F 0.18 1.59 1.63
H -0.06 -0.40 1.43
H -1.31 0.65 0.65
O -0.47 -0.73 -1.31
N -0.39 -2.00 -1.01
O 0.17 -2.28 0.04

Product (Å), at -16 kJ/mol:
C -0.12 0.72 0.59
C 0.81 -0.15 -0.18
O 2.00 -0.23 -0.12
Cl -2.03 2.56 -1.34
F 0.57 1.40 1.56
H -0.87 0.07 1.07
H -0.66 1.41 -0.09
O 0.09 -0.93 -1.13
N -0.10 -2.28 -0.77
O 0.29 -2.57 0.30

Bond lengths, start to saddle to product (Å; atoms in order): C2–Cl4 1.82, 2.00, 4.09; C2–O8 2.43, 1.78, 1.43